Computed reactant, transition state and product (electronic energies, gas phase; machine-learned potential, ±0.03 eV)

C/C(F)=C(\OC(O)F)C1=CO1 → C/C(F)=C(\OC=O)C1=CO1.F (loss of hydrogen fluoride)

Start (Å)
C 1.985 0.593 -1.331
C 0.640 -0.016 -1.357
F 0.360 -0.714 -2.470
C -0.329 0.053 -0.432
O -0.153 0.821 0.697
C -0.145 0.092 1.890
O -0.119 0.954 2.929
F 0.985 -0.693 1.877
C -1.582 -0.604 -0.585
C -2.542 -1.325 -1.016
O -2.760 -0.703 0.322
H 2.745 -0.184 -1.396
H 2.107 1.259 -2.185
H 2.121 1.152 -0.412
H -1.008 -0.563 1.976
H 0.563 1.611 2.756
H -3.138 -1.959 -1.634

Saddle point (Å), 1.66 eV above the start
C 1.917 0.389 -1.190
C 0.560 -0.177 -1.306
F 0.382 -1.025 -2.323
C -0.509 0.053 -0.531
O -0.389 0.983 0.513
C -0.196 0.467 1.699
O -0.119 1.265 2.688
F 1.691 0.201 2.010
C -1.789 -0.529 -0.689
C -2.830 -1.174 -1.039
O -2.858 -0.846 0.372
H 2.638 -0.427 -1.163
H 2.135 1.009 -2.061
H 2.015 0.968 -0.277
H -0.363 -0.601 1.800
H 0.933 0.947 2.804
H -3.486 -1.730 -1.675

Product (Å), -0.12 eV from the start
C 1.957 0.105 -1.255
C 0.549 -0.333 -1.345
F 0.222 -0.991 -2.465
C -0.438 -0.134 -0.458
O -0.146 0.620 0.669
C -0.482 0.112 1.872
O -0.106 0.650 2.873
F 2.133 2.024 2.257
C -1.776 -0.571 -0.640
C -2.847 -1.098 -1.089
O -2.955 -0.523 0.277
H 2.616 -0.762 -1.297
H 2.193 0.748 -2.103
H 2.128 0.651 -0.333
H -1.107 -0.784 1.839
H 1.325 1.668 2.551
H -3.535 -1.612 -1.725

Bond lengths, start to saddle to product (Å; atoms in order): C6-F8 1.38, 1.93, 3.26; O7-H16 0.96, 1.11, 1.78; F8-H16 2.50, 1.33, 0.93


OC=C=NOC(F)(C=S)CO → F.N#CC=O.O=C(C=S)CO

Start (Å)
O 1.702 2.079 -3.363
C 0.501 1.767 -2.806
C 0.322 1.205 -1.633
N 0.137 0.867 -0.455
O 0.044 -0.566 -0.334
C 0.187 -0.952 0.986
F 1.538 -0.998 1.304
C -0.348 -2.355 1.121
S -1.571 -2.973 0.285
C -0.441 -0.001 2.012
O -1.776 0.298 1.720
H 2.409 1.836 -2.759
H -0.338 2.002 -3.441
H 0.158 -2.918 1.902
H -0.419 -0.498 2.980
H 0.191 0.885 2.063
H -1.782 0.840 0.927

Saddle point (Å), 0.43 eV above the start
O 2.086 0.801 -1.970
C 1.009 1.372 -2.408
C 0.008 1.753 -1.545
N -0.781 1.810 -0.667
O -0.973 -0.281 -0.534
C -0.240 -0.633 0.453
F 1.314 -0.315 0.140
C -0.127 -2.129 0.676
S -1.227 -3.207 0.228
C -0.393 0.165 1.754
O -1.739 0.182 2.143
H 1.901 0.410 -1.059
H 0.964 1.589 -3.465
H 0.769 -2.408 1.224
H 0.175 -0.314 2.547
H 0.007 1.163 1.582
H -2.238 0.560 1.411

Product (Å), -2.29 eV from the start
O 1.294 0.239 -2.212
C 0.252 0.821 -2.397
C -0.155 1.971 -1.588
N -0.486 2.905 -0.990
O -1.190 -0.338 -0.333
C -0.548 -0.757 0.606
F 2.246 0.338 0.276
C 0.337 -1.968 0.512
S 0.442 -2.891 -0.802
C -0.592 -0.081 1.947
O -1.480 0.991 1.980
H 2.078 0.337 -0.641
H -0.435 0.543 -3.198
H 0.910 -2.194 1.406
H -0.888 -0.833 2.687
H 0.434 0.226 2.185
H -1.701 1.211 1.070

Changing bonds at start, saddle and product (Å; atoms numbered as listed): O1-H12 0.96, 1.01, 1.76; N4-O5 1.44, 2.10, 3.38; C6-F7 1.39, 1.62, 3.02; F7-H12 5.03, 1.52, 0.93


CCC(C)(C)CN=N → C=C(C)CC.C=NN

Start (Å)
C 1.166 1.901 0.933
C -0.036 0.979 1.109
C -0.096 -0.245 0.183
C 1.142 -1.122 0.357
C -1.344 -1.049 0.542
C -0.208 0.242 -1.267
N -0.349 -0.883 -2.191
N -1.326 -0.754 -2.950
H 1.229 2.301 -0.079
H 2.101 1.390 1.150
H 1.090 2.748 1.612
H -0.053 0.612 2.138
H -0.956 1.555 0.973
H 1.067 -2.019 -0.257
H 1.243 -1.425 1.401
H 2.050 -0.596 0.067
H -2.246 -0.449 0.409
H -1.297 -1.368 1.583
H -1.434 -1.937 -0.083
H -1.050 0.929 -1.389
H 0.716 0.746 -1.556
H -1.332 -1.586 -3.554

Saddle point (Å), 2.24 eV above the start
C 1.035 1.970 0.918
C -0.108 0.985 1.130
C -0.097 -0.309 0.310
C 1.171 -1.134 0.436
C -1.304 -1.052 0.392
C 0.016 0.387 -1.444
N -0.116 -0.690 -2.243
N -1.377 -1.103 -2.219
H 0.996 2.450 -0.058
H 2.006 1.487 1.020
H 0.982 2.758 1.668
H -0.106 0.678 2.179
H -1.064 1.489 0.963
H 1.100 -2.026 -0.184
H 1.310 -1.443 1.473
H 2.055 -0.582 0.121
H -2.197 -0.564 0.764
H -1.261 -2.128 0.511
H -1.719 -1.081 -1.148
H -0.819 1.084 -1.378
H 0.993 0.847 -1.494
H -1.419 -2.050 -2.586

Product (Å), 0.78 eV from the start
C 0.447 1.762 1.209
C -0.447 0.706 1.858
C -0.596 -0.543 1.034
C 0.656 -1.324 0.762
C -1.788 -0.942 0.581
C 0.993 0.839 -2.524
N 0.945 -0.392 -2.848
N -0.256 -1.033 -2.643
H 0.036 2.076 0.251
H 1.453 1.382 1.036
H 0.527 2.641 1.846
H -0.023 0.432 2.829
H -1.434 1.128 2.050
H 0.435 -2.268 0.267
H 1.185 -1.537 1.693
H 1.340 -0.762 0.123
H -2.686 -0.374 0.786
H -1.898 -1.856 0.013
H -0.775 -0.677 -1.846
H 0.148 1.363 -2.075
H 1.908 1.377 -2.719
H -0.092 -2.023 -2.553

Bond lengths, start to saddle to product (Å; atoms in order): C3-C6 1.53, 1.89, 4.14; C5-H19 1.09, 1.60, 2.64; N8-H19 3.10, 1.12, 1.02